Computed reactions and their energies (gas phase, electronic energies; products apart; from a machine-learned potential, ±0.8 kcal/mol)

C=C(C)C(Br)([SiH2]C)C(C)(C)N
  C=C(C)C(C)([SiH2]Br)C(C)(C)N   energy change -24.3 kcal/mol
  CC(C)=N.C[SiH2]C(Br)=C(C)C   energy change 9.3 kcal/mol
  C=C(C)C(Br)([SiH2]C)C(=C)C.N   energy change 14.1 kcal/mol  (loss of ammonia)
  C[SiH2][C@@]1(Br)[C@@H](C)CNC1(C)C   energy change -12.4 kcal/mol
  C.C=C(C)C(Br)([SiH2]C)C(C)=N   energy change 9.3 kcal/mol  (loss of methane)